Isomers, calculated energies in kcal/mol (gas phase, electronic energies; best shapes found; machine-learned potential, ±0.7 kcal/mol)

| isomer | energy |
|---|---|
| CC1(N)C(=N)CC(Cl)=C1S | 0.0 |
| C/C(Cl)=C(/S)C(C)(N)C#N | 9.9 |
| C/C(Cl)=C1/SN[C]C1(C)N | 45.0 |

---

| isomer | energy |
|---|---|
| COC1(S)COCCS1 | 0.0 |
| CO[C@H](S)[C@@H]1OCCS1 | 0.2 |
| COC(=S)COCCS | 5.8 |
| C=CSC(S)(CO)OC | 13.5 |
| CO/C(S)=C\OCCS | 20.4 |
| CO[C-]1COCCS[SH+]1 | 49.4 |
| [CH2-][OH+]CCSC(=S)OC | 85.0 |

---

| isomer | energy |
|---|---|
| C=C(F)C(C)C(=O)CS | 0.0 |
| C=C(F)[C@H](C)[C@]1(O)CS1 | 7.8 |
| C=C(F)[C@H](C)[C@@H](O)C=S | 10.1 |

---

| isomer | energy |
|---|---|
| CNC1OC(C)=CC1=S | 0.0 |
| C/N=C/C(=S)CC(C)=O | 6.4 |
| C/N=C/C(=S)/C=C(\C)O | 11.3 |
| C=C(O)CC(=S)/C=N/C | 18.0 |
| CN=C=C(S)CC(C)=O | 20.3 |
| C/N=C/C1=CC(C)OS1 | 26.0 |
| CN=C=C1CC(C)OS1 | 35.1 |
| CN1C2[C-]3CC1(C)O[S+]32 | 48.2 |